Computed reactions, easiest found (gas phase, no zero-point energy; relative to separate molecules; products apart, ions in contact; closed-shell steps only; machine-learned potential)

NCN1CCCC(CF)O1

| product | barrier (kJ/mol) | reaction energy (kJ/mol) | kind |
|---|---|---|---|
| NCNCCCC(=O)CF | 259 ± 9 | -92 ± 3 |  |
| NC/N=C/CCC(O)CF | 272 ± 9 | -88 ± 3 |  |
| N/C=N\CCCC(O)CF | 274 ± 3 | -136 ± 3 |  |
| NCN(O)CC/C=C/CF | 353 ± 3 | 65 ± 3 |  |

* * *

C[Si-](C)(C)(CCl)OO

| product | barrier (kJ/mol) | reaction energy (kJ/mol) | kind |
|---|---|---|---|
| C[Si](C)(C)COO.[Cl-] | 57 ± 2 | -122 ± 2 | loss of chloride |
| C.C[Si-]1(C)(CCl)OO1 | 70 ± 2 | -122 ± 3 | loss of methane |
| CO[Si-](C)(C)(O)CCl | 80 ± 3 | -348 ± 2 |  |
| C[Si](C)(C)OO.[CH2-]Cl | 157 ± 3 | 89 ± 3 | dissociation |

* * *

N#C/C(F)=C/S.NC(O)=C=C=O

| product | barrier (kJ/mol) | reaction energy (kJ/mol) | kind |
|---|---|---|---|
| N/C(O)=C1\C(=O)N=C=C(F)C1S | 176 ± 4 | 25 ± 4 | [4+2] cycloaddition |
| N#C[C@](F)(C=S)C(=C=O)[C@H](N)O | 178 ± 4 | -24 ± 4 | addition |

* * *

CCCC(C)C(O)=C=O

| product | barrier (kJ/mol) | reaction energy (kJ/mol) | kind |
|---|---|---|---|
| C[C@H]1C[C@@H](C)[C@@]1(O)C=O | 167 ± 2 | -52 ± 2 |  |
| CCCC(C)C=O.[C-]#[O+] | 251 ± 2 | -78 ± 2 | loss of carbon monoxide |
| C/C=C\CC.OC#CO | 301 ± 2 | 245 ± 2 |  |
| C=CCCC.OC#CO | 308 ± 2 | 249 ± 2 |  |

* * *

CCC(C)/N=C1\CO1

| product | barrier (kJ/mol) | reaction energy (kJ/mol) | kind |
|---|---|---|---|
| C=O.[C-]#[N+]C(C)CC | 129 ± 2 | 12 ± 2 | retro-[2+1] cycloaddition |
| CC/C(C)=N/C(C)=O | 149 ± 2 | -174 ± 2 |  |
| CC/C(C)=N\C(C)=O | 153 ± 2 | -173 ± 2 |  |
| CCC(CC)N=C=O | 205 ± 3 | -201 ± 2 |  |
| C/C=N/C1CO1.C=C | 249 ± 2 | 91 ± 2 | loss of ethylene |

* * *

C=C(C)[C@](N)(OC)[C@H](O)C=N

| product | barrier (kJ/mol) | reaction energy (kJ/mol) | kind |
|---|---|---|---|
| COC(N)=C(C)C.N=CC=O | 184 ± 3 | 76 ± 3 |  |
| C=C(C)C(=N)C(O)C=N.CO | 224 ± 3 | 63 ± 3 | loss of methanol |
| C=C1C[C@@H](N)[C@@H](O)[C@@]1(N)OC | 282 ± 9 | -46 ± 3 |  |
| C=C(C)C(N)OC.N=CC=O | 403 ± 3 | 85 ± 3 |  |
| C=C(C)C(N)(C=C=N)OC.O | 406 ± 3 | 99 ± 3 | loss of water |

* * *

CO[C@H](N)[C@@H]1CC1=N

| product | barrier (kJ/mol) | reaction energy (kJ/mol) | kind |
|---|---|---|---|
| CO.N=CC1CC1=N | 237 ± 2 | 69 ± 2 | loss of methanol |
| COC=N.N=C1CC1 | 295 ± 2 | 51 ± 2 |  |
| COC(N)CCC#N | 314 ± 2 | -165 ± 2 |  |

* * *

C=C1SC(=O)CSN(C)C1N

| product | barrier (kJ/mol) | reaction energy (kJ/mol) | kind |
|---|---|---|---|
| C=C(S)C1NC(=O)CSN1C | 150 ± 3 | -26 ± 3 |  |
| CN1SCC(=O)CC(=S)C1N | 194 ± 3 | 0 ± 3 | [1,3] shift of a group |
| C=C1S[C@]2(O)CSN(C)[C@H]1N2 | 205 ± 3 | -3 ± 3 |  |
| CC(=S)C(N)N(C)SC=C=O | 240 ± 3 | 88 ± 3 |  |
| C=C(C=N)SC(=O)CSNC | 254 ± 3 | 38 ± 3 |  |
| C=C(S)C(N)N(C)SC=C=O | 256 ± 4 | 105 ± 3 |  |
| C=CSC(=O)CSN(C)C=N | 288 ± 3 | 22 ± 3 |  |
| CN1S[C@H]2C[C@@H](SC2=O)[C@@H]1N | 497 ± 3 | 229 ± 3 |  |